Calculated reaction energies (gas phase, electronic energies; products apart)

Start: C=COCC(=C)C1CO1

| product | reaction energy (kJ/mol) | kind |
|---|---|---|
| C=C(CCC=O)C1CO1 | -76 ± 2 | [3,3] sigmatropic shift |
| C=COCC(=C)CC=O | -92 ± 2 |  |
| C=COC/C(C)=C/C=O | -105 ± 2 |  |
| C1=C(C2CO2)CCCO1 | -94 ± 2 |  |

---

Start: C=C(C)/C=C\OCC(=C)CO

| product | reaction energy (kJ/mol) | kind |
|---|---|---|
| C=C(CO)CC(C=O)C(=C)C | -68 ± 2 | [3,3] sigmatropic shift |

---

Start: C=C(CO/C=C/N)[N+](=O)[O-]

| product | reaction energy (kJ/mol) | kind |
|---|---|---|
| C=C(CC(N)C=O)[N+](=O)[O-] | -84 ± 3 | [3,3] sigmatropic shift |
| C=C1CO[C@@H]2ON1O[C@H]2N | -47 ± 3 |  |
| C=C1COC(C=[NH2+])ON1[O-] | +154 ± 9 | ring closure (ring of 6) |
| N/C=C/OCC1=[N+]([O-])OC1 | +85 ± 3 | ring closure (ring of 4) |
| C=C(CO/C=C/N)ON=O | +8 ± 3 | [1,2] shift of a group |
| C#CCO/C=C/N.O=NO | +138 ± 3 |  |